Reactions found by calculation (gas phase, electronic energies; reactants and products apart)

C1OC1[CH:1]=[O:2].[SiH4:3]>>C1OC1[CH2:1][O:2][SiH3:3]
broken Si3-H4; formed C1-H4, O2-Si3
barrier 147 ± 2 kJ/mol, energy change -179 ± 2 kJ/mol

O=C[CH:2]1C[O:1]1.[SiH4:3]>>O=C[CH2:2]C[O:1][SiH3:3]
broken O1-C2, Si3-H4; formed O1-Si3, C2-H4
barrier 236 ± 2 kJ/mol, energy change -269 ± 2 kJ/mol

O=CC1[CH2:1][O:2]1.[SiH4:3]>>O=CC([CH3:1])[O:2][SiH3:3]
broken C1-O2, Si3-H4; formed C1-H4, O2-Si3
barrier 244 ± 2 kJ/mol, energy change -274 ± 2 kJ/mol


C=C[OH:3].CN(C)[CH:2]1O[CH2:1]1>>C=C[OH:3].CN(C)[C:2]O[CH3:1]
broken C1-C2, C2-H4, O3-H5; formed C1-H5, H4-O3
barrier 148 ± 3 kJ/mol, energy change 37 ± 3 kJ/mol

C(=[CH2:3])[OH:4].CN(C)C1[CH2:1][O:2]1>>CN(C)C([CH2:1][CH2:3]C=[O:4])[OH:2]
broken C1-O2, O4-H5; formed C1-C3, O2-H5
barrier 185 ± 3 kJ/mol, energy change -197 ± 3 kJ/mol

CN(C)[CH:1]1CO1.O[CH:3]=[CH2:2]>>CN(C)[C@:1]1([C@@H:3](O)[CH3:2])CO1
broken C1-H4; formed C1-C3, H4-C2
barrier 373 ± 3 kJ/mol, energy change -105 ± 3 kJ/mol


CC(C)B(N[SH:3])[CH:1]=[S:2]>>CC(C)B1N[S:3][CH:1]1[SH:2]
broken S3-H4; formed C1-S3, S2-H4
barrier 151 ± 2 kJ/mol, energy change -2 ± 2 kJ/mol

CC(C)[B:1](N[SH:4])[CH:2]=[S:3]>>CC(C)[B-:1]1([NH+]=[S:4])[CH2:2][S:3]1
broken S4-H5; formed B1-S3, C2-H5
barrier 169 ± 9 kJ/mol, energy change 60 ± 9 kJ/mol


C1[C@H:1]2[O:2][O:3][C@@H:4]12>>C([CH:1]=[O:2])[CH:4]=[O:3]
broken C1-C4, O2-O3
barrier 86 ± 9 kJ/mol, energy change -414 ± 1 kJ/mol

O1[O:3][C@@H:2]2[CH2:1][C@H:4]12>>[O+](/[O-:3])=[CH:4]/[CH:2]=[CH2:1]
broken C1-C4, C2-O3
barrier 185 ± 1 kJ/mol, energy change -21 ± 1 kJ/mol


CC[C:2](=[CH2:1])[BH:3]C>>CC[CH:2]1[CH2:1][B:3]1C
broken B3-H4; formed C1-B3, C2-H4
barrier 196 ± 2 kJ/mol, energy change 56 ± 2 kJ/mol

C=C(C[CH3:2])[BH:1]C>>C=C1C[CH2:2][B:1]1C.[H:3][H:4]
broken B1-H3, C2-H4; formed B1-C2, H3-H4
barrier 218 ± 2 kJ/mol, energy change 151 ± 2 kJ/mol

C=[C:1](C[CH3:3])[BH:2]C>>C=[CH:1]C[CH2:3][BH:2]C
broken C1-B2, C3-H4; formed C1-H4, B2-C3
barrier 320 ± 2 kJ/mol, energy change 20 ± 2 kJ/mol

CB[C:2](C[CH3:3])=[CH2:1]>>CB[CH:2]1C[CH2:3][CH2:1]1
broken C3-H4; formed C1-C3, C2-H4
barrier 332 ± 9 kJ/mol, energy change 42 ± 2 kJ/mol


ClC1[CH2:1][O:2]1.[PH3:3]>>ClC1[CH2:1][PH3:3][O:2]1
broken C1-O2; formed C1-P3, O2-P3
barrier 187 ± 2 kJ/mol, energy change -82 ± 1 kJ/mol

ClC1[CH2:1][O:2]1.[PH3:3]>>ClC([CH3:1])[O:2][PH2:3]
broken C1-O2, P3-H4; formed C1-H4, O2-P3
barrier 267 ± 9 kJ/mol, energy change -194 ± 1 kJ/mol


C1OC1C[C:1]#[N:2].[N+](#[CH:3])[O-:4]>>C1OC1C[c:1]1[n:2][cH:3]n[o:4]1
formed C1-O4, N2-C3
barrier 60 ± 3 kJ/mol, energy change -224 ± 3 kJ/mol

N#CC[CH:1]1CO1.[N+](#[CH:2])[O-:3]>>N#CC[C:1]1(/[CH:2]=N\[OH:3])CO1
broken C1-H4; formed C1-C2, H4-O3
barrier 201 ± 3 kJ/mol, energy change -142 ± 3 kJ/mol

C([CH2:4][CH:3]1[CH2:1][O:2]1)#[N:5].[N+](#[CH:6])[O-:7]>>C(=[CH2:4])=[N:5]/[CH:6]=N\[O:7][CH2:1][CH:3]=[O:2]
broken C1-O2, C3-C4; formed C1-O7, N5-C6
barrier 227 ± 3 kJ/mol, energy change -59 ± 3 kJ/mol

C#[N+:2][O-:3].C(CC1CO1)#[N:1]>>C#[N:2].C(CC1CO1)#[N+:1][O-:3]
broken N2-O3; formed N1-O3
barrier 278 ± 3 kJ/mol, energy change 10 ± 3 kJ/mol


C1CC([CH:2]2C[O:1]2)C1.[SH2:3]>>C1CC([CH:2](C[OH:1])[SH:3])C1
broken O1-C2, S3-H4; formed O1-H4, C2-S3
barrier 176 ± 3 kJ/mol, energy change -136 ± 2 kJ/mol


COC(=[C:1]=O)[CH:2](C)[F:3]>>CO/C([C:1](=O)[F:3])=[CH:2]\C
broken C2-F3; formed C1-F3
barrier 167 ± 2 kJ/mol, energy change -115 ± 2 kJ/mol

COC(=C=O)[CH:1]([CH3:2])[F:3]>>COC(=C=O)[CH:1]=[CH2:2].[FH:3]
broken C1-F3, C2-H4; formed F3-H4
barrier 229 ± 2 kJ/mol, energy change 58 ± 2 kJ/mol

CC(F)[C:3](=C=[O:4])[O:2][CH3:1]>>CC(F)[C:3]#C[OH:4].[CH2:1]=[O:2]
broken C1-H5, O2-C3; formed O4-H5
barrier 299 ± 2 kJ/mol, energy change 143 ± 2 kJ/mol

CO[C:1](=C=[O:2])[CH:3](F)[CH3:4]>>CO[C:1]#C[OH:2].F[CH:3]=[CH2:4]
broken C1-C3, C4-H5; formed O2-H5
barrier 321 ± 2 kJ/mol, energy change 256 ± 2 kJ/mol


C#CC[CH:2]1C[O:1]1.[OH2:3]>>C#CC[CH:2](C[OH:1])[OH:3]
broken O1-C2, O3-H4; formed O1-H4, C2-O3
barrier 212 ± 1 kJ/mol, energy change -111 ± 1 kJ/mol

C1OC1C[C:1]#[CH:2].[OH2:3]>>C1OC1C[C:1](=[CH2:2])[OH:3]
broken O3-H4; formed C1-O3, C2-H4
barrier 223 ± 1 kJ/mol, energy change -136 ± 1 kJ/mol

C1OC1C[C:1]#[CH:2].[OH2:3]>>C1OC1C/[CH:1]=[CH:2]/[OH:3]
broken O3-H4; formed C1-H4, C2-O3
barrier 233 ± 1 kJ/mol, energy change -114 ± 1 kJ/mol


C1OC1C[OH:1].[SiH4:2]>>C1OC1C[O:1][SiH3:2].[H:3][H:4]
broken O1-H3, Si2-H4; formed O1-Si2, H3-H4
barrier 162 ± 2 kJ/mol, energy change -67 ± 2 kJ/mol

OC[CH:3]1[CH2:1][O:2]1.[SiH4:4]>>OC[CH:3]=[CH2:1].[OH:2][SiH3:4]
broken C1-O2, O2-C3, Si4-H5; formed O2-Si4, O2-H5
barrier 227 ± 3 kJ/mol, energy change -199 ± 2 kJ/mol

OC[CH:2]1C[O:1]1.[SiH4:3]>>OC[CH2:2]C[O:1][SiH3:3]
broken O1-C2, Si3-H4; formed O1-Si3, C2-H4
barrier 228 ± 2 kJ/mol, energy change -264 ± 2 kJ/mol

OCC1[CH2:1][O:2]1.[SiH4:3]>>OCC([CH3:1])[O:2][SiH3:3]
broken C1-O2, Si3-H4; formed C1-H4, O2-Si3
barrier 230 ± 2 kJ/mol, energy change -279 ± 2 kJ/mol


CO[C@:1]1([CH3:2])[Si@H](C)[O:3]1>>CO[C:1]([SiH](C)[OH:3])=[CH2:2]
broken C1-O3, C2-H4; formed O3-H4
barrier 114 ± 2 kJ/mol, energy change -114 ± 2 kJ/mol

CO[C@@]1(C)[O:1][Si@H:2]1C>>COC1(C)[OH+:1][Si-:2]1C
broken Si2-H3; formed O1-H3
barrier 264 ± 2 kJ/mol, energy change 148 ± 2 kJ/mol

CO[C@]1(C)[O:1][Si@@H:2]1[CH3:3]>>COC(C)([OH:1])[SiH:2]=[CH2:3]
broken O1-Si2, C3-H4; formed O1-H4
barrier 286 ± 2 kJ/mol, energy change 161 ± 2 kJ/mol